Addition: 10 computed examples (electronic energies, gas phase; relative to separate molecules)

(barrier, reaction energy; kcal/mol)
FC1=NCNO1.O/C=C(/O)S → OC(=S)[C@H](O)[C@]1(F)NCNO1: 9.7 ± 0.8, -33.7 ± 0.8
C1=CN2NC12.OC1=CCSS1 → O=C1SSC[C@H]1[C@@H]1CN2N[C@@H]12: 15.5 ± 0.8, -59.9 ± 0.8
C=COC.CC(=O)OP(=O)(O)O → COC(C)OP(=O)(O)OC(C)=O: 24.4 ± 0.8, -20.1 ± 0.8
C=P.CC(=O)OP(=O)(O)O → C=C(OPC)OP(=O)(O)O: 31.4 ± 0.7, -9.2 ± 0.7
C#CC1=NN(C)O1.ON1CNSC1 → [CH-]=C(C1=NN(C)O1)[NH+]1CN(O)CS1: 31.5 ± 0.9, 27.5 ± 0.9
CC#CNF.O=CCSCF → CC#CN(F)C(O)CSCF: 34.0 ± 0.8, -16.8 ± 0.8
C#CCC(=O)S.CN=C=C=NN → C=NC(=C=NN)C(=C)CC(=O)S: 37.0 ± 2.2, -52.1 ± 0.8
CN(C)CC(=O)OP(=O)(O)O.FB(F)F → CN(C)/C=C(\O[B-](F)(F)F)O[P+](O)(O)O: 37.9 ± 1.1, 7.8 ± 1.1
FC/C=C/CCl.O=c1socc1F → O=C1SO[C@H]([C@H](/C=C\Cl)CF)[C@H]1F: 40.5 ± 0.9, -17.0 ± 0.9
C#CC(C)C#C.NC1C/C1=C\Cl → C#C[C@H](C)C(=C)[C@H](Cl)C1=C(N)C1: 42.3 ± 0.8, -33.6 ± 0.8